Loss of methanol, calculated reaction energy (electronic energies, gas phase; products apart; closed-shell steps only; from a machine-learned potential, ±0.5 kcal/mol)

(reaction energy; kcal/mol)
C=C(OC)C(C)(CF)SC → C#CC(C)(CF)SC.CO: 35
CO[C@@H]1C[C@H]1CN → CO.NCC1C=C1: 43
CC=C=C(CC)COC → C=C(C#CC)CC.CO: 12
CON(C)O → CN=O.CO: -4
COC(O)(C=O)[SiH2]C → CO.C[SiH2]C(=O)C=O: 16
COC/C=C/NO → C=C/C=N\O.CO: 0